Calculated reaction energies (gas phase, no zero-point energy; reactants and products apart; closed-shell steps only; machine-learned potential, ±0.6 kcal/mol)

reaction, reaction energy (kcal/mol)
NC1=C(Cl)NC(=O)OC1>>C=C(N)C(=N)Cl.O=C=O  -2
NC1=C(Cl)NC(=O)OC1>>NC1=C(Cl)N=C(O)OC1  +11
NC1=C(Cl)NC(=O)OC1>>N/C(CO)=C(\Cl)N=C=O  +11
NC1=C(Cl)NC(=O)OC1>>Cl.NC1=C=NC(=O)OC1  +64
NC1=C(Cl)NC(=O)OC1>>Cl.N=C1C=NC(=O)OC1  +25
COC1=C(C)CC(=O)C(C)S1>>C=CC(=O)CC(C)C(=S)OC  +6
CC=C=CC(N)O>>CC=C=CC=O.N  +6
CC=C=CC(N)O>>C#CCC.NC=O  +1
CC=C=CC(N)O>>C#CCC.N=CO  +12
CC=C=CC(N)O>>CC=C=CC=N.O  +9
CC=C=CC(N)O>>C=C=CC.NC=O  0
CC=C=CC(N)O>>CC=C=C=CN.O  +20
C#CSCO.C=N[C@H]1N[C@H]1N>>C=N[C@@H]1[C@H](N)N1C(=C)SCO  -38